Calculated reaction energies (electronic energies, gas phase; relative to separate molecules)

reactant: N[C@:1]12O[C@H](F)[C@H]1[O:2]2
product: [NH2+]=[C:1]1O[C@H](F)[C@H]1[O-:2]
bonds: broken C1-O2
reaction energy: 10.2 ± 0.5 kcal/mol

reactant: N[C@:1]12[O:2][C@H:3]([F:4])[C@H:5]1[O:6]2
product: N[C:1]([CH:5]([CH:3]=[O:2])[F:4])=[O:6]
bonds: broken C1-O2, C3-F4, C5-O6; formed F4-C5
reaction energy: -49.8 ± 0.5 kcal/mol


reactant: C=C1C/[C:3]1=[N:4]/O.N/C([SH:1])=[C:2]1/CO1
product: C=C1C[C@@:3]1([C@:2]1(C(N)=[S:1])CO1)[NH:4]O
bonds: broken S1-H5; formed C2-C3, H5-N4
reaction energy: -53.7 ± 0.8 kcal/mol

reactant: N/C(S)=[C:1]1/CO1.O/N=C1/CC1=[CH2:2]
product: [NH2+]=C(S)[C:1]1([CH2:2]C2=C([N-]O)C2)CO1
bonds: formed C1-C2
reaction energy: 7.3 ± 2.2 kcal/mol

reactant: O/N=C1/C[C:4]1=[CH2:3].S/C([NH2:1])=[C:2]1\CO1
product: O/N=C1/C[C@:4]1([C@:2]1(C(S)=[NH:1])CO1)[CH3:3]
bonds: broken N1-H5; formed C2-C4, H5-C3
reaction energy: -52.4 ± 0.9 kcal/mol

reactant: N/[C:1](S)=[C:2]1/CO1.O/N=C1\C(=[CH2:3])[CH2:4]1
product: N[C@@:1](S)([C@H:2]1CO1)[CH2:3]C1=[CH:4]C/1=N/O
bonds: broken C4-H5; formed C1-C3, C2-H5
reaction energy: -31.9 ± 0.8 kcal/mol